Computed reactions, easiest found (gas phase, electronic energies; ±3 kJ/mol)

**C/C=N/C1=CC2=NC2NO1**

| product | reaction energy (kJ/mol) | barrier (kJ/mol) | kind |
|---|---|---|---|
| C/C=N/C(=O)C=C=NC=N | -284 | 12 |  |
| C/C=N/C1C=C2N=C2NO1 | 126 | 327 | [1,5] hydrogen shift |